Loss of ketene, calculated barrier and reaction energy (gas phase, electronic energies; reactants and products apart; closed-shell steps only; machine-learned potential)

(barrier, reaction energy; eV)
- CC(=O)CCOC(=O)O → C=C=O.CCOC(=O)O: 4.02 ± 0.02, 1.18 ± 0.02
- C/C(S)=C/O.C=C(O)OCN → C/C(S)=C/O.C=C=O.NCO: 1.95 ± 0.03, 0.65 ± 0.03
- C=C(OCO)OC(=O)O → C=C=O.O=C(O)OCO: 2.23 ± 0.02, 0.12 ± 0.02
- C=C(O)SB(C)/C(F)=C/C → C/C=C(\F)B(C)S.C=C=O: 2.38 ± 0.03, 0.50 ± 0.03
- CC(=O)NC=O → C=C=O.N=CO: 2.12 ± 0.02, 1.95 ± 0.02
- C#CC(C=C)(C(=C)N)C(C)=O → C=C=C(C=C)C(=C)N.C=C=O: 2.70 ± 0.03, 0.89 ± 0.03
- C=C(OC(C)=O)N(C)O → C=C=O.CC(=O)N(C)O: 2.28 ± 0.03, 0.38 ± 0.03
- CC(=O)OC#CSCS → C=C=O.O=C=CSCS: 1.75 ± 0.03, 0.08 ± 0.03
- C=C(O)C#CN → C#CN.C=C=O: 2.72 ± 0.02, 0.82 ± 0.02
- O=CCOC(=O)O → C=C=O.O=C(O)O: 3.12 ± 0.01, 0.39 ± 0.01
- CC(=O)C[C@@H](C)O[C@@H](C)Cl → C=C=O.CC(C)OC(C)Cl: 4.02 ± 0.03, 1.19 ± 0.03